Calculated barriers (gas phase, electronic energies; relative to separate molecules; from a machine-learned potential, ±0.02 eV)

COC[Si](C)(C)C.O

| product | barrier (eV) |
|---|---|
| C.COC[Si](C)(C)O | 2.22 |
| CO.C[Si](C)(C)CO | 3.09 |